Isomers by computed energy, kcal/mol (gas phase, no zero-point energy; best shapes found; ±0.6 kcal/mol)

CNC1=CCC(C)C1  0.0
C=C1CCCC1NC  8.5
C#CC(CCC)NC  36.9
C=C1C(CCC)N1C  39.7